C=C=C[SiH3] with 10 partners: lowest calculated barriers found (gas phase, electronic energies; reactants and products apart; from a machine-learned potential, ±0.5 kcal/mol)

barrier and reaction energy in kcal/mol
ozone → C=C1OOOC1[SiH3]   6   -63
nitrone → C=C1CN(C)OC1[SiH3]   11   -36
phosphaethene → CPCC#C[SiH3]   13   -36
hydroxyborane → C=CC([SiH3])BO   13   -43
imidazole → C=C1[C@@H]([SiH3])[C@@H]2N=C[C@H]1N2   24   -13
hydrogen chloride → C=C=C.[SiH3]Cl   34   -19
methyl vinyl ether → COC(C)CC#C[SiH3]   34   -29
methylamine → C=C=C.CN[SiH3]   36   -8
ammonia → C=C=C[SiH2]N.[H][H]   43   -8
methanethiol → C=C=C[SiH2]SC.[H][H]   47   -10